Loss of hydrogen fluoride: 6 computed examples (gas phase, electronic energies; products apart; closed-shell steps only; ±3 kJ/mol)

reaction energy in kJ/mol
- FC1=NC(F)(Br)PCC1 → F.FC1(Br)N=C=CCP1: 213
- CCO[C@@H](C)[C@H](F)[C@H](C)N → CCO/C(C)=C\C(C)N.F: 56
- CCC[C@@](F)(CC)[C@H]1CN1 → CCC/C(CC)=C1/CN1.F: 104
- C[C@@H](N)C#C[C@@H](N)F → CC(N)C#CC=N.F: 51
- C[C@@](O)(F)[C@H](N)CN → CC(=O)C(N)CN.F: 48
- CCCC(F)(Cl)OCC → CC/C=C(\Cl)OCC.F: 96